Easiest reactions found, calculated (electronic energies, gas phase; relative to separate molecules; products apart, ions in contact)

product, reaction energy, barrier (kcal/mol)

CN(C)C1=NC1=O.CSC1=C(F)P1
CS[C@]1([C@@]2(N(C)C)NC2=O)P=C1F	-16.0 ± 0.9	22.0 ± 0.9  (addition)

* * *

CC(C)=CON=C=CN
CC(C)=C[O-].N#CC=[NH2+]	-11.1 ± 2.1	4.7 ± 0.6  (dissociation)

* * *

O[C@H]1CO[C@@H](F)C=N1
N=CC(F)OCC=O	+13.0 ± 0.6	46.0 ± 0.6
C=O.O/C=N/C=C/F	+27.6 ± 0.6	56.1 ± 0.6  (retro-[4+2] cycloaddition)
OC[C@@H]1N=C[C@H](F)O1	-3.5 ± 0.6	75.4 ± 0.6
FC1C=NC=CO1.O	+11.1 ± 0.6	76.4 ± 0.6  (loss of water)
O=C/C=N\C(O)CF	+13.3 ± 0.6	78.0 ± 0.6
COC(F)/C=N\C=O	+9.8 ± 0.6	96.6 ± 0.6